Calculated relative energies of isomers, kcal/mol (gas phase, no zero-point energy; best shapes found; ±0.6 kcal/mol)

C=C(N)/C=C/C(C)=N  0.0
C=C(N)/C=C\C(C)=N  3.6
C=C1NC1/C=C(/C)N  30.8

C[SiH2]C(=O)CS  0.0
C[SiH2]C1(O)CS1  3.7
C[SiH2]C(O)C=S  4.7
C[SiH2]/C(O)=C\S  5.2

C[C@@]1(Cl)CCP[Si@@H](N)O1  0.0
C[C@@]1(CCl)CP[Si@@H](N)O1  3.3
N[Si@H]1O[C@H](CCl)CCP1  7.2
C/C(Cl)=C/CP[SiH](N)O  12.9
C=C(Cl)CCP[SiH](N)O  15.0

C=C1CC(C)(F)C1=O  0.0
C=C(CF)C(C)=C=O  0.3
C=C1CC(CF)=C1O  13.5
CC1=C(O)/C(=C/F)C1  14.4
C[C@@]12C[C@@]1(CF)C2=O  21.1